Calculated reactions and barriers (gas phase, electronic energies; products apart, ions in contact; from a machine-learned potential, ±0.6 kcal/mol)

CC(=O)O[B-:3](O)([CH:1]=[NH:2])[OH:4] → CC(=O)O[B-:3](O)=[O:4].[CH:1][NH2:2] (fragmentation): broken C1-B3, O4-H5; formed N2-H5; barrier 36.6 kcal/mol; reaction energy 24.5 kcal/mol

C[C:1]1=[C:2](C[SH:3])OCO1 → C[C@@H:1]1OCO[C@:2]12C[S:3]2 (rearrangement): broken S3-H4; formed C1-H4, C2-S3; barrier 49.2 kcal/mol; reaction energy -0.8 kcal/mol

C1OC([CH3:1])=C([CH2:2][SH:3])O1 → C1OC(=[CH2:1])C(=[CH2:2])O1.[SH2:3] (loss of hydrogen sulfide): broken C1-H4, C2-S3; formed S3-H4; barrier 49.5 kcal/mol; reaction energy 17.3 kcal/mol

CC1=C([CH2:1][SH:2])O[CH2:3][O:4]1 → CC(C(O[CH2:3][SH:2])=[CH2:1])=[O:4] (rearrangement): broken C1-S2, C3-O4; formed S2-C3; barrier 56.9 kcal/mol; reaction energy -0.5 kcal/mol

CC1=[C:1]([CH2:2]S)[O:3]CO1 → CC(OC[OH:3])=[C:1]=[CH:2]S (rearrangement): broken C1-O3, C2-H4; formed O3-H4; barrier 82.3 kcal/mol; reaction energy 20.8 kcal/mol